Isomers by computed energy, kJ/mol (gas phase, electronic energies; best shapes found; from a machine-learned potential)

CC(N)(C=C=N)CF  0
CC1(N)C/C1=C(/N)F  43 ± 2
CC(N)(C#CN)CF  54 ± 2
CC([NH3+])(C#C[NH-])CF  219 ± 2

CSC(O)CNC(C)C  0
CSC(CN)OC(C)C  6 ± 3
CC(C)O[S+](C)[CH-]CN  184 ± 3
CS[C-](C[NH3+])OC(C)C  271 ± 3

O=C1C[C@@H](O)O[C@H]1O  0
O=C(/C=C\O)C(O)O  3 ± 1
O=C/C=C(\O)C(O)O  14 ± 1
O=CCC(=O)C(O)O  21 ± 1
O=C(/C=C/O)C(O)O  32 ± 1
OC(O)=C1CC(O)O1  127 ± 1

CNN(COC)C(C)=O  0
C=C(O)N(COC)NC  101 ± 3
C=C([O-])[NH+](COC)NC  164 ± 3
C[NH2+]N([CH-]OC)C(C)=O  269 ± 3